Computed reactions, easiest found (gas phase, no zero-point energy; reactants and products apart)

{"reactant": "C=C=C/C=C(/F)[C@H](C)[C@H](C)O", "reactions_kcal_mol": [{"product": "C=C/C=C\\C(F)=C(\\C)C(C)O", "barrier": 31, "reaction_energy": -13, "error": 1, "type": "[1,5] hydrogen shift"}, {"product": "C=C=CC/C(F)=C/C.CC=O", "barrier": 46, "reaction_energy": 17, "error": 1, "type": "loss of acetaldehyde"}, {"product": "C=C1C=C[C@@H](F)[C@H](C)[C@H](C)O1", "barrier": 48, "reaction_energy": -22, "error": 1}, {"product": "CC1=C[C@H]1/C(F)=C(\\C)[C@H](C)O", "barrier": 53, "reaction_energy": 18, "error": 1}, {"product": "C=C(/C=C\\C(F)=C\\C)C(C)O", "barrier": 62, "reaction_energy": -11, "error": 1, "type": "[1,5] shift of a group"}, {"product": "C=C=CC[C@]1(F)O[C@@H](C)[C@H]1C", "barrier": 72, "reaction_energy": -1, "error": 1}, {"product": "C=C=C[C@H]1C[C@H]([C@H](C)O)[C@H]1F", "barrier": 83, "reaction_energy": 7, "error": 2}, {"product": "C=C1C=C[C@H](F)[C@@H]([C@H](C)O)C1", "barrier": 86, "reaction_energy": -33, "error": 2}, {"product": "C=C=C/C=C(/F)CC.CC=O", "barrier": 91, "reaction_energy": 14, "error": 1, "type": "loss of acetaldehyde"}]}

{"reactant": "BC1(O)C=C1.FC#C[C-]1C2O[S+]12", "reactions_kcal_mol": [{"product": "B[C@]1(O)[C@H]2[C@H]3OSC3=C=C(F)[C@H]21", "barrier": 17, "reaction_energy": -60, "error": 1}, {"product": "BC1(O/C(F)=C/[C-]2C3O[S+]23)C=C1", "barrier": 31, "reaction_energy": -52, "error": 1, "type": "addition"}]}